Computed reactions and their energies (electronic energies, gas phase; relative to separate molecules; from a machine-learned potential)

**CCN=S.CSN(N)CF**
  CCNSNN(CF)SC   reaction energy -116 ± 9 kJ/mol

---

**BC1CCOC1.C#CC(C)N=O**
  C[C@@H]1C([C@@H]2CCOC2)=C[BH2-][N+]1=O   reaction energy -277 ± 4 kJ/mol
  B[C@@H]1CC=C([C@H](C)N=O)OCC1   reaction energy -183 ± 4 kJ/mol

---

**NC1ON1C(F)=C=O**
  NC(=O)/N=C(/F)C=O   reaction energy -364 ± 2 kJ/mol